Computed reactions, easiest found (gas phase, no zero-point energy; reactants and products apart; closed-shell steps only)

Reactant: C=C1CCC1O.CCB1NN1
Product: C=C1CCC1=O.CC[BH-]1N[NH2+]1
Barrier: 13.8 ± 0.8 kcal/mol
Reaction energy: -5.8 ± 0.8 kcal/mol

Reactant: C=C=C=NCOC
Product: C=C=CN=C.C=O
Barrier: 46.6 ± 0.5 kcal/mol
Reaction energy: 5.5 ± 0.5 kcal/mol

Reactant: C=C=C=NCOC
Product: C=C[C]/N=C\OC
Barrier: 50.0 ± 0.6 kcal/mol
Reaction energy: 6.8 ± 0.5 kcal/mol

Reactant: C=C=C=NCOC
Product: C=CC1=NCOC1
Barrier: 64.8 ± 0.6 kcal/mol
Reaction energy: -48.2 ± 0.5 kcal/mol

Reactant: C=C=C=NCOC
Product: C=C(C)C#N.C=O
Barrier: 68.5 ± 0.6 kcal/mol
Reaction energy: -36.4 ± 0.5 kcal/mol

Reactant: CC(C)(C)C(C)(C)C(=O)O
Product: C=C(C)C.CC(C)=C(O)O
Barrier: 64.1 ± 0.4 kcal/mol
Reaction energy: 45.7 ± 0.4 kcal/mol

Reactant: CC(C)(C)C(C)(C)C(=O)O
Product: CC1(C)CC(=O)C1(C)C.O
Barrier: 88.4 ± 0.4 kcal/mol
Reaction energy: 30.4 ± 0.4 kcal/mol

Reactant: CC(C)(C)C(C)(C)C(=O)O
Product: C=C(C)C.CC(C)C(=O)O
Barrier: 93.3 ± 0.4 kcal/mol
Reaction energy: 19.5 ± 0.4 kcal/mol

Reactant: CC(C)(C)C(C)(C)C(=O)O
Product: C=C(C)C(C)(C)C.O=CO
Barrier: 93.4 ± 2.0 kcal/mol
Reaction energy: 26.7 ± 0.4 kcal/mol